Easiest reactions found, calculated (gas phase, no zero-point energy; products apart; closed-shell steps only; from a machine-learned potential)

Reactions of C/C=C(\N)CC

| product | barrier (kcal/mol) | reaction energy (kcal/mol) | kind |
|---|---|---|---|
| C=CC(=N)CC.[H][H] | 66 ± 1 | +32 ± 1 | loss of hydrogen |
| CCC(=N)CC | 69 ± 1 | -3 ± 1 | [1,3] hydrogen shift |
| C/C=C(\[NH3+])[CH-]C | 80 ± 1 | +67 ± 1 | [1,3] hydrogen shift |
| CC#CCC.N | 113 ± 2 | +29 ± 1 | loss of ammonia |